Isomers, calculated energies in kJ/mol (electronic energies, gas phase; best shapes found; from a machine-learned potential, ±3 kJ/mol)

CC(=N)/C(=N/O)C(C)C=N < CC(=N)/C(=N/O)[C@@H]1C[C@@H]1N < CC(=N)/C(=C\CC=N)NO < CC(=N)/C(=C\C(C)N)N=O
0, 46, 69, 87